Easiest reactions found, calculated (gas phase, electronic energies; products apart; closed-shell steps only)

Reactions of NNC(=S)CN(N)CCS

| product | barrier (kcal/mol) | reaction energy (kcal/mol) | kind |
|---|---|---|---|
| N/N=C(/S)CN(N)CCS | 40.5 ± 0.7 | +10.8 ± 0.7 | [1,3] hydrogen shift |
| NN/C([S-])=C/[NH+](N)CCS | 68.5 ± 0.7 | +20.5 ± 0.7 | [1,2] hydrogen shift |
| N[NH2+]/C([S-])=C\N(N)CCS | 70.4 ± 0.7 | +33.0 ± 0.7 |  |
| C=S.CN(N)CC(=S)NN | 83.2 ± 0.7 | +27.9 ± 0.7 |  |

Reactions of CCC1(F)NC1(C)C

| product | barrier (kcal/mol) | reaction energy (kcal/mol) | kind |
|---|---|---|---|
| CC/C(F)=[NH+]\[C-](C)C | 49.3 ± 0.6 | +32.8 ± 0.6 | ring opening |
| CCC1=NC1(C)C.F | 52.5 ± 0.6 | +19.2 ± 0.6 | loss of hydrogen fluoride |
| CC/C(F)=[NH+]/[C-](C)C | 54.2 ± 2.1 | +32.6 ± 0.6 | ring opening |
| CCC(=N)C(C)(C)F | 55.2 ± 0.6 | -15.8 ± 0.6 |  |
| C=C(C)C(N)(F)CC | 59.8 ± 0.6 | -13.9 ± 0.6 |  |
| CCC(F)N=C(C)C | 78.4 ± 0.6 | -10.5 ± 0.6 |  |
| C/C=C(\F)C(C)(C)N | 88.5 ± 0.6 | -7.0 ± 0.6 |  |
| C.CCC1(F)N=C1C | 98.6 ± 0.6 | +22.5 ± 0.6 | loss of methane |
| CC.CC1(C)N=C1F | 106.7 ± 0.6 | +35.3 ± 0.6 | loss of ethane |